Computed reactions, easiest found (gas phase, electronic energies; closed-shell steps only; from a machine-learned potential, ±0.4 kcal/mol)

CC#CSC

| product | barrier (kcal/mol) | reaction energy (kcal/mol) | kind |
|---|---|---|---|
| CC(C)=C=S | 67.4 | -13.5 | [1,3] shift of a group |
| C=C[C]SC | 73.3 | 30.4 | [1,2] hydrogen shift |